Calculated reaction energies (electronic energies, gas phase; closed-shell steps only; ±0.03 eV)

product, reaction energy (eV)

**C=C(CC)C(C)/C(C)=C/NC**
C=C(CC)[C@H](C)[C@H](C)/C=N/C	-0.13  ([1,3] hydrogen shift)